Easiest reactions found, calculated (gas phase, electronic energies; reactants and products apart; from a machine-learned potential)

From C#C/C=C/CO.C=NOC1=CC1
  C=NO[C@@]12C[C@@H]1C=C=C[C@H]2CO   activation energy 86 ± 4 kJ/mol, reaction energy -207 ± 4 kJ/mol
  C=NO[C@@]12C=C=C[C@@H](CO)[C@@H]1C2   activation energy 89 ± 4 kJ/mol, reaction energy -211 ± 4 kJ/mol

* * *

From [BH3-]O/C(=[O+]\C)C(C)Cl
  BO[C@@H](OC)[C@@H](C)Cl   activation energy 60 ± 2 kJ/mol, reaction energy -105 ± 2 kJ/mol
  BO[C@@H](OC)[C@H](C)Cl   activation energy 67 ± 2 kJ/mol, reaction energy -109 ± 2 kJ/mol
  BOC(=O)C(C)Cl.C   activation energy 222 ± 2 kJ/mol, reaction energy -136 ± 2 kJ/mol

* * *

From C/C=C1\SC1F.C=NC(C)=C=O
  C=N/C(C)=C(\[O-])[C@@H](C)C1=[S+][C@H]1F   activation energy 60 ± 4 kJ/mol, reaction energy 36 ± 9 kJ/mol
  CC1=NC[C@@]2(S[C@H]2F)[C@@H](C)C1=O   activation energy 68 ± 4 kJ/mol, reaction energy -278 ± 4 kJ/mol
  CC1=NC[C@@H](C)[C@@]2(S[C@@H]2F)C1=O   activation energy 68 ± 4 kJ/mol, reaction energy -269 ± 4 kJ/mol